Partners for C=C=CCF: lowest calculated barriers found (gas phase, electronic energies; relative to separate molecules; closed-shell steps only)

| partner | products | barrier (kcal/mol) | reaction energy (kcal/mol) |
|---|---|---|---|
| isoprene | C=C1CC(C)=CCC1CF | 24.4 ± 0.7 | -57.0 ± 0.7 |
| formonitrile oxide | FC/C=C1/C=NOC1 | 13.8 ± 0.6 | -58.7 ± 0.6 |
| vinyl alcohol | C=C(CC=O)CCF | 27.1 ± 0.6 | -44.9 ± 0.6 |
| formic acid | C=C(CCF)OC=O | 32.6 ± 0.6 | -26.8 ± 0.6 |
| dimethylamine | C=C(CCF)CNC | 59.0 ± 0.6 | -37.9 ± 0.6 |
| silane | C=CC([SiH3])CF | 44.2 ± 0.4 | -40.8 ± 0.4 |
| cyclopentadiene | FC/C=C1\C[C@@H]2C=C[C@H]1C2 | 18.2 ± 0.7 | -40.4 ± 0.7 |
| trimethylphosphine | CP(C)C[C@@H]1C[C@@H]1CF | 72.1 ± 0.6 | -28.1 ± 0.6 |
| methylborane | CBC/C=C\CF | -3.0 ± 0.5 | -45.3 ± 0.5 |
| hydrogen sulfide | C=C(S)CCF | 49.3 ± 0.4 | -33.9 ± 0.4 |
| phenol | O[C@]12C=C[C@H](C=C1)C/C2=C\CF | 32.8 ± 0.9 | -8.9 ± 0.9 |
| methyl vinyl ether | COCCCC#CCF | 35.4 ± 0.6 | -20.8 ± 0.6 |
| ethanol | CCO/C(C)=C/CF | 50.4 ± 0.6 | -35.5 ± 0.6 |
| boron trifluoride | FC/C=C(/F)CB(F)F | 34.0 ± 0.6 | 4.6 ± 0.6 |